Partners for C=NCB(O)O: lowest computed barriers found (gas phase, no zero-point energy; relative to separate molecules; closed-shell steps only; ±0.6 kcal/mol)

barrier and reaction energy in kcal/mol
hydrogen fluoride → OB(O)CNCF   16   -12
hydrogen sulfide → C=[NH+]C[B-](O)(O)S   21   10
1,3-butadiene → C=CCCC/N=C/B(O)O   32   -24
hydroxylamine → ONCNCB(O)O   45   -16
trimethylphosphine → CP(C)CCNCB(O)O   93   -15